Easiest reactions found, calculated (electronic energies, gas phase; reactants and products apart; closed-shell steps only)

reactant: C=CC(C)(CCBr)CC(C)=O
product: Br.C=CC(C)(C=C)CC(C)=O
barrier: 241 ± 3 kJ/mol
reaction energy: 90 ± 3 kJ/mol

reactant: C=CC(C)(CCBr)CC(C)=O
product: C=C1CC(C)(CCBr)CCO1
barrier: 259 ± 3 kJ/mol
reaction energy: 6 ± 3 kJ/mol

reactant: C=CC(C)(CCBr)CC(C)=O
product: CC1=C[C@@](C)(CCBr)[C@@H](C)O1
barrier: 280 ± 3 kJ/mol
reaction energy: -23 ± 3 kJ/mol

reactant: C=CC(C)(CCBr)CC(C)=O
product: C=CC(C)(/C=C(\C)O)CCBr
barrier: 281 ± 3 kJ/mol
reaction energy: 54 ± 3 kJ/mol

reactant: C=CC(C)(CCBr)CC(C)=O
product: C[C@@]1(CCBr)C=C[C@@](C)(O)C1
barrier: 329 ± 3 kJ/mol
reaction energy: -26 ± 3 kJ/mol

reactant: C=CC(C)(CCBr)CC(C)=O
product: C[C@@H]1CC(=O)C[C@@]1(C)CCBr
barrier: 361 ± 4 kJ/mol
reaction energy: -80 ± 3 kJ/mol

reactant: C=CC(C)(CCBr)CC(C)=O
product: C.C=CC(C)(C=C=O)CCBr
barrier: 418 ± 3 kJ/mol
reaction energy: 105 ± 3 kJ/mol


reactant: C=C(OC)C(C)(F)S
product: CO[C@@]1(C)S[C@]1(C)F
barrier: 176 ± 2 kJ/mol
reaction energy: -14 ± 2 kJ/mol

reactant: C=C(OC)C(C)(F)S
product: CO[C@@]1(C)S[C@@]1(C)F
barrier: 193 ± 2 kJ/mol
reaction energy: -1 ± 2 kJ/mol

reactant: C=C(OC)C(C)(F)S
product: C=C(OC)C(C)=S.F
barrier: 200 ± 2 kJ/mol
reaction energy: 38 ± 2 kJ/mol

reactant: C=C(OC)C(C)(F)S
product: C=C(S)C(=C)OC.F
barrier: 232 ± 3 kJ/mol
reaction energy: 53 ± 2 kJ/mol

reactant: C=C(OC)C(C)(F)S
product: C=C(F)C(=C)OC.S
barrier: 276 ± 9 kJ/mol
reaction energy: 83 ± 2 kJ/mol

reactant: C=C(OC)C(C)(F)S
product: CO[C@@]1(S)C[C@]1(C)F
barrier: 312 ± 9 kJ/mol
reaction energy: 52 ± 2 kJ/mol


reactant: C[C@@]1(Cl)C[C@@H]1O.N/C=N/C=O
product: C[C@@]1(Cl)[C@H]([C@@H](N)/N=C\O)[C@@H]1O
barrier: 170 ± 3 kJ/mol
reaction energy: -38 ± 3 kJ/mol


reactant: CC(=O)C(O)(F)Cl
product: CC(O)(Cl)C(=O)F
barrier: 107 ± 2 kJ/mol
reaction energy: -29 ± 2 kJ/mol

reactant: CC(=O)C(O)(F)Cl
product: CC(=O)C(=O)F.Cl
barrier: 155 ± 2 kJ/mol
reaction energy: 19 ± 2 kJ/mol

reactant: CC(=O)C(O)(F)Cl
product: C[C@@]1(O)O[C@@]1(F)Cl
barrier: 159 ± 2 kJ/mol
reaction energy: 89 ± 2 kJ/mol

reactant: CC(=O)C(O)(F)Cl
product: CC(=O)C(=O)Cl.F
barrier: 202 ± 2 kJ/mol
reaction energy: 27 ± 2 kJ/mol


reactant: FC1CNC1=S.OC1=CC(Cl)O1
product: O[C@@H]1O[C@H](Cl)[C@H]1SC1=C(F)CN1
barrier: 199 ± 4 kJ/mol
reaction energy: -28 ± 4 kJ/mol


reactant: C=C(N)N1NC1C
product: CC(=N)/N=C(\C)N
barrier: 137 ± 9 kJ/mol
reaction energy: -213 ± 2 kJ/mol

reactant: C=C(N)N1NC1C
product: CC1N=C(N)CN1
barrier: 145 ± 9 kJ/mol
reaction energy: -211 ± 2 kJ/mol

reactant: C=C(N)N1NC1C
product: C=C(N)[N-]/[NH+]=C/C
barrier: 153 ± 2 kJ/mol
reaction energy: 8 ± 2 kJ/mol

reactant: C=C(N)N1NC1C
product: C=CN/N=C(\C)N
barrier: 153 ± 2 kJ/mol
reaction energy: -71 ± 2 kJ/mol

reactant: C=C(N)N1NC1C
product: C=C(N)[N+](=N)[CH-]C
barrier: 179 ± 2 kJ/mol
reaction energy: 25 ± 2 kJ/mol

reactant: C=C(N)N1NC1C
product: C=C(N)/N=C(\C)N
barrier: 197 ± 9 kJ/mol
reaction energy: -184 ± 2 kJ/mol

reactant: C=C(N)N1NC1C
product: CC(=N)N1NC1C
barrier: 276 ± 2 kJ/mol
reaction energy: -30 ± 2 kJ/mol


reactant: C[C@@H](O)[C@](C)(O)CF
product: CC(=O)CC(C)O.F
barrier: 282 ± 2 kJ/mol
reaction energy: -8 ± 2 kJ/mol

reactant: C[C@@H](O)[C@](C)(O)CF
product: C=CC(C)(O)CF.O
barrier: 303 ± 2 kJ/mol
reaction energy: 71 ± 2 kJ/mol

reactant: C[C@@H](O)[C@](C)(O)CF
product: C=C(CF)C(C)O.O
barrier: 313 ± 2 kJ/mol
reaction energy: 80 ± 2 kJ/mol

reactant: C[C@@H](O)[C@](C)(O)CF
product: C/C(O)=C(/C)CF.O
barrier: 327 ± 2 kJ/mol
reaction energy: 55 ± 2 kJ/mol

reactant: C[C@@H](O)[C@](C)(O)CF
product: C.CC(O)(C=O)CF
barrier: 379 ± 2 kJ/mol
reaction energy: 56 ± 2 kJ/mol

reactant: C[C@@H](O)[C@](C)(O)CF
product: C.CC(O)C(=O)CF
barrier: 381 ± 2 kJ/mol
reaction energy: 53 ± 2 kJ/mol

reactant: C[C@@H](O)[C@](C)(O)CF
product: CC(=O)C(C)O.CF
barrier: 384 ± 2 kJ/mol
reaction energy: 55 ± 2 kJ/mol

reactant: C[C@@H](O)[C@](C)(O)CF
product: CC(O)CF.CC=O
barrier: 410 ± 2 kJ/mol
reaction energy: 72 ± 2 kJ/mol


reactant: BOC1OC(N)=C1Cl
product: NC(=O)C1(Cl)[BH2-][O+]=C1
barrier: 52 ± 2 kJ/mol
reaction energy: -46 ± 2 kJ/mol

reactant: BOC1OC(N)=C1Cl
product: BO/C=C(\Cl)C(N)=O
barrier: 60 ± 3 kJ/mol
reaction energy: -155 ± 2 kJ/mol

reactant: BOC1OC(N)=C1Cl
product: [NH2+]=C1O[BH2-]OC=C1Cl
barrier: 72 ± 2 kJ/mol
reaction energy: -217 ± 2 kJ/mol

reactant: BOC1OC(N)=C1Cl
product: B=O.NC1OC=C1Cl
barrier: 199 ± 2 kJ/mol
reaction energy: -4 ± 2 kJ/mol

reactant: BOC1OC(N)=C1Cl
product: BOC=O.NC#CCl
barrier: 221 ± 2 kJ/mol
reaction energy: 94 ± 2 kJ/mol